Calculated relative energies of isomers, kcal/mol (gas phase, no zero-point energy; best shapes found; ±0.6 kcal/mol)

C=C(C)C(=S)NC < C=C(C)/C(S)=N\C < C=NC(S)=C(C)C
0.0, 15.3, 16.0

C=C(Br)C(=O)C(C)CC < C=C(CC)/C(O)=C(\C)Br < C=C(Br)/C(O)=C(\C)CC < CCC1(C)CC(Br)=C1O
0.0, 5.2, 9.0, 11.0

N#C/C(=C\S)NCO < N#C/C(CS)=N\CO < N=C1SC/C1=N/CO < N=C=C(CS)/N=C/O < O/C=N/C1(CS)C=N1 < OC/N=C1\[C]NSC1
0.0, 1.4, 5.8, 15.5, 26.2, 39.7

CC[C@@](C)(N)C(=S)[C@H](C)Br < CCC(C)(N)/C(S)=C(\C)Br < CC[C@]1(N)C[C@]1(S)[C@H](C)Br
0.0, 6.5, 8.5

C=C1C(Cl)=C(C(C)=N)C1SN < C=C=C(Cl)/C(=C/SN)C(C)=N < C=C=C(Cl)/C(=C\SN)C(C)=N < CC(=N)C1=C(SN)C(C)=C1Cl
0.0, 12.7, 12.9, 24.5

C/C(=C/N)CC=O < C/C(=C\N)CC=O < C=C1CCOC1N < NCC1=COCC1 < C=C(C=N)CCO < C=CCCOC=N < C=CC(=C)C(N)O < C[C@@]12CCO[C@@H]1N2
0.0, 1.9, 3.0, 7.2, 7.4, 9.9, 11.2, 14.2